Computed reactions, easiest found (gas phase, no zero-point energy; relative to separate molecules)

**C=CC=C.O=C=Cc1cccs1**

| product | barrier (kcal/mol) | reaction energy (kcal/mol) |
|---|---|---|
| C=C[C@@H]1CC(=O)C=C2SC=C[C@H]21 | 21.9 ± 0.9 | -33.3 ± 0.8 |
| O=C1CC=CCC1c1cccs1 | 25.7 ± 2.2 | -46.3 ± 0.8 |
| C=C[C@@H]1C[C@@H]2C=CSC2=CC1=O | 26.5 ± 0.8 | -31.6 ± 0.8 |
| C=C[C@@H]1C[C@H]2C=C[C@]1(C=C=O)S2 | 28.2 ± 1.0 | -2.8 ± 0.8 |
| O=C=C[C@@]12CC=CC[C@@H]1C=CS2 | 34.7 ± 0.8 | -21.1 ± 0.9 |
| C=C[C@@H](C)[C@H]1C=CSC1=C=C=O | 40.6 ± 0.8 | 2.8 ± 0.8 |